Calculated reactions, lowest barriers found (gas phase, no zero-point energy; reactants and products apart)

Start: CC(=O)C/C=C/C=O.F
1. CC(O)(F)C/C=C/C=O; barrier 34.6 ± 0.6 kcal/mol; ΔE -10.9 ± 0.6 kcal/mol  (addition)
2. CC(=O)C/C=C/C(O)F; barrier 36.6 ± 0.6 kcal/mol; ΔE -6.6 ± 0.6 kcal/mol  (addition)
3. C.O=C/C=C/CC(=O)F; barrier 67.3 ± 0.6 kcal/mol; ΔE -4.2 ± 0.6 kcal/mol

Start: F.O=C/C=C/F
1. O/C=C\C(F)F; barrier 19.7 ± 0.5 kcal/mol; ΔE -11.2 ± 0.4 kcal/mol  (addition)
2. OC(F)/C=C/F; barrier 34.8 ± 0.4 kcal/mol; ΔE -6.7 ± 0.4 kcal/mol  (addition)
3. O=CCC(F)F; barrier 45.6 ± 0.4 kcal/mol; ΔE -17.9 ± 0.4 kcal/mol  (addition)
4. O=CC(F)CF; barrier 61.7 ± 0.4 kcal/mol; ΔE -7.2 ± 0.4 kcal/mol  (addition)

Start: C#C/C=C/C=O.F
1. C=C(F)/C=C/C=O; barrier 52.8 ± 0.5 kcal/mol; ΔE -28.6 ± 0.5 kcal/mol  (addition)
2. C=C=CC(F)C=O; barrier 58.5 ± 0.6 kcal/mol; ΔE -5.7 ± 0.5 kcal/mol  (addition)
3. O=CCC=C=CF; barrier 64.1 ± 0.7 kcal/mol; ΔE -3.7 ± 0.5 kcal/mol  (addition)

Start: F.O=C/C=C/C(F)F
1. O/C=C\C(F)C(F)F; barrier 24.1 ± 0.6 kcal/mol; ΔE -4.2 ± 0.6 kcal/mol  (addition)
2. OC(F)/C=C/C(F)F; barrier 36.0 ± 0.6 kcal/mol; ΔE -8.2 ± 0.6 kcal/mol  (addition)
3. O=CCC(F)C(F)F; barrier 50.3 ± 0.6 kcal/mol; ΔE -10.9 ± 0.6 kcal/mol  (addition)
4. O=CC(F)CC(F)F; barrier 53.3 ± 0.6 kcal/mol; ΔE -11.8 ± 0.6 kcal/mol  (addition)

Start: C=CC=O.OO
1. O/C=C\COO; barrier 23.7 ± 0.3 kcal/mol; ΔE -9.9 ± 0.2 kcal/mol  (addition)
2. C=CC(O)OO; barrier 34.2 ± 0.2 kcal/mol; ΔE -12.6 ± 0.2 kcal/mol  (addition)
3. CC(C=O)OO; barrier 45.5 ± 0.3 kcal/mol; ΔE -19.1 ± 0.2 kcal/mol  (addition)
4. C=C.O=COO; barrier 62.6 ± 0.2 kcal/mol; ΔE -8.6 ± 0.2 kcal/mol

Start: CP(C)/C=C/C=O.S
1. CP(C)C(S)/C=C\O; barrier 22.6 ± 0.6 kcal/mol; ΔE -10.2 ± 0.6 kcal/mol  (addition)
2. CP(C)[C@@H]1[C@@H](O)[C@H]1S; barrier 47.4 ± 0.6 kcal/mol; ΔE -0.9 ± 0.6 kcal/mol
3. CP(C)C(S)CC=O; barrier 47.6 ± 0.6 kcal/mol; ΔE -17.1 ± 0.6 kcal/mol  (addition)

Start: O=C/C=C\C(=O)O.S
1. O=C(O)/C=C\C(O)S; barrier 34.8 ± 0.6 kcal/mol; ΔE -11.9 ± 0.6 kcal/mol  (addition)
2. O=C(O)C(S)/C=C/O; barrier 46.8 ± 0.6 kcal/mol; ΔE -10.7 ± 0.6 kcal/mol  (addition)
3. O=CCC(S)C(=O)O; barrier 50.4 ± 0.6 kcal/mol; ΔE -19.6 ± 0.6 kcal/mol  (addition)

Start: O=C/C=C\O.S
1. O/C=C\C(O)S; barrier 19.7 ± 0.5 kcal/mol; ΔE -9.7 ± 0.4 kcal/mol  (addition)
2. O=CCC(O)S; barrier 32.6 ± 0.5 kcal/mol; ΔE -17.3 ± 0.4 kcal/mol  (addition)
3. O[C@@H]1[C@H](O)[C@@H]1S; barrier 47.9 ± 0.6 kcal/mol; ΔE 2.5 ± 0.4 kcal/mol